Calculated relative energies of isomers, kcal/mol (gas phase, electronic energies; best shapes found)

OC(=[OH+])COc1ccccc1  0.0
O=C(O)C[OH+]c1ccccc1  2.7 ± 0.4
O=C([OH2+])COc1ccccc1  21.5 ± 0.4

C=N/C(=N\O)N(C)CC  0.0
C=N/C(N[O-])=[N+](\C)CC  13.3 ± 0.7
C=NC(N=O)N(C)CC  23.6 ± 0.6

C=NC1=NC(=O)C(C)C1  0.0
C=NC1=CC(C)C(O)=N1  8.9 ± 0.6
C=NC1=NC(O)=C(C)C1  13.7 ± 0.6
C=NC(/C=C\C)N=C=O  16.6 ± 0.6
C=N[C@]1(N=C=O)C[C@H]1C  22.6 ± 0.6
C=CC/C(N=C)=N\C=O  27.9 ± 0.6

CC[C@]1(C)C=C(SC)[C@@H](O)C1  0.0
CC/C(C)=C/C(SC)C(C)=O  3.6 ± 0.8
CCC(C)=C=C(SC)C(C)O  25.5 ± 0.8

C=C(C)CC(O)=[OH+]  0.0
C[C+]1CC(O)(O)C1  40.2 ± 0.3
C=C(C)/C=C(/O)[OH2+]  41.3 ± 0.3

C=C1CN=C2C=C(C)NC12C  0.0
C=C1CN=C(C#CC)C1(C)N  24.8 ± 0.8
C=C1CN[C@]2(C#CC)C[C@]12N  43.9 ± 0.8